Calculated reactions, lowest barriers found (gas phase, no zero-point energy; relative to separate molecules; closed-shell steps only; ±0.04 eV)

reactant: C=C(F)N(O)S.N[C@@H]1N[C@H]2O[C@@H]12
product: C[C@@](F)(N[C@@H]1N[C@H]2O[C@@H]12)N(O)S
barrier: 2.69 eV
reaction energy: -0.83 eV